Calculated reaction energies (gas phase, electronic energies; relative to separate molecules; products apart, ions in contact; closed-shell steps only; ±3 kJ/mol)

# B1CC2=C[NH+]=[C-]N12.OCC(S)CS

| product | reaction energy (kJ/mol) | kind |
|---|---|---|
| B1CC2=CNC=[N+]12.OCC(S)C[S-] | -34 | hydrogen transfer between molecules |

# O=c1cc(OC(F)(F)F)[nH]c(=O)[nH]1

| product | reaction energy (kJ/mol) | kind |
|---|---|---|
| O=c1cc(OC(F)(F)F)nc(O)[nH]1 | +27 | [1,3] hydrogen shift |
| O=c1nc(O)cc(OC(F)(F)F)[nH]1 | +45 | [1,3] hydrogen shift |
| O=c1cc(OC(F)(F)F)[nH]c(O)n1 | +75 | [1,3] hydrogen shift |
| N=C(C=C=O)OC(F)(F)F.N=C=O | +210 | retro-[4+2] cycloaddition |
| O=C1C=C(OC(F)(F)F)N=C([O-])[NH2+]1 | +160 | hydrogen shift |
| O=C1CC(OC(F)(F)F)=NC(=O)N1 | +30 |  |

# CC(N)(N)C#CC(F)C=S

| product | reaction energy (kJ/mol) | kind |
|---|---|---|
| CC(N)(N)c1cc(F)cs1 | -233 |  |
| CC(N)(N)C1=C=C(F)CS1 | +19 |  |
| CC(N)=C=C(N)C(F)C=S | -35 | [1,3] shift of a group |
| CC(=N)C#CC(F)C=S.N | +43 | loss of ammonia |
| CC(N)(N)C#C/C(F)=C\S | -27 | [1,3] hydrogen shift |
| CC(N)(N)C#CC=C=S.F | +26 | loss of hydrogen fluoride |

# CSCNC(=O)CCN

| product | reaction energy (kJ/mol) | kind |
|---|---|---|
| CSC/N=C(/O)CCN | +65 | [1,3] hydrogen shift |
| C=NC(=O)CCN.CS | +143 | loss of methanethiol |
| C=CC(=O)NCSC.N | +66 | loss of ammonia |
| NCCC(=O)CSCN | +54 |  |
| CCN.CSCN=C=O | +89 |  |
| C=N.CSCNC(C)=O | +96 |  |

# C=CCNC(=O)COS(C)(=O)=O

| product | reaction energy (kJ/mol) | kind |
|---|---|---|
| C=CCN1C(=O)COS1(C)(=O)O | +196 |  |
| C=CC[NH2+]/C([O-])=C/OS(C)(=O)=O | +183 | [1,3] hydrogen shift |
| C=CCNC1=COS(C)(=O)(O)O1 | +283 |  |

# CNC(=O)CC(F)F

| product | reaction energy (kJ/mol) | kind |
|---|---|---|
| C/N=C(/O)CC(F)F | +60 | [1,3] hydrogen shift |
| CN/C(O)=C\C(F)F | +106 | [1,3] hydrogen shift |
| CNC(=O)/C=C/F.F | +87 | loss of hydrogen fluoride |
| CNC(=O)/C=C\F.F | +89 | loss of hydrogen fluoride |
| C[NH2+]/C([O-])=C/C(F)F | +167 | [1,3] hydrogen shift |
| CC(F)F.CN=C=O | +69 |  |

# CSCNC(=O)CCCO

| product | reaction energy (kJ/mol) | kind |
|---|---|---|
| CSCN.O=C1CCCO1 | +53 |  |
| CSC/N=C(/O)CCCO | +56 | [1,3] hydrogen shift |
| C=NC(=O)CCCO.CS | +140 | loss of methanethiol |
| C=S.CNC(=O)CCCO | +118 |  |
| CSCN/C(O)=C/CCO | +103 | [1,3] hydrogen shift |
| C=CCC(=O)NCSC.O | +61 | loss of water |
| CCCO.CSCN=C=O | +95 |  |
| C=O.CCC(=O)NCSC | +89 | loss of formaldehyde |

# C[C@@H](O)O[C@H](C#CN)/C=C\O

| product | reaction energy (kJ/mol) | kind |
|---|---|---|
| C[C@@H](O)O[C@@H]1/C(=C\N)[C@H]1C=O | -42 |  |
| C[C@@H](O)O[C@H]1C=CO[C@H]1[C]N | +9 |  |
| CC(=O)O.NC#C/C=C/CO | -47 | loss of acetic acid |
| CC=O.NC#CC(O)/C=C\O | +52 | loss of acetaldehyde |
| C[C@@H](O)O[C@H](C=C=N)/C=C\O | -44 |  |

# CC(=O)NCNC(=O)COP(=O)(O)O

| product | reaction energy (kJ/mol) | kind |
|---|---|---|
| C=NC(C)=O.N=C(O)COP(=O)(O)O | +195 |  |

# COP(=O)(CC(=O)NCS(C)(=O)=O)OC

| product | reaction energy (kJ/mol) | kind |
|---|---|---|
| COP1(O)(OC)CC(=O)N1CS(C)(=O)=O | +139 |  |
| COP(=O)(CC(=O)NC=S(C)(=O)O)OC | +175 | [1,3] hydrogen shift |
| COP(O)(=CC(=O)NCS(C)(=O)=O)OC | +113 | [1,3] hydrogen shift |
| C.C=NC(=O)CP(=O)(OC)OC.O=S=O | +122 |  |

# C=NOC(C)(C=S)C(=O)Cl

| product | reaction energy (kJ/mol) | kind |
|---|---|---|
| C/C(=C\SCN=O)C(=O)Cl | +3 | [3,3] sigmatropic shift |
| C/C(=C/SCN=O)C(=O)Cl | +17 | [3,3] sigmatropic shift |
| C/C(C=S)=C(\Cl)OCN=O | +114 | [3,3] sigmatropic shift |
| C/C(C=S)=C(/Cl)OCN=O | +104 | [3,3] sigmatropic shift |
| C=C(C=S)C(=O)Cl.CN=O | +108 |  |
| C#N.CC(O)(C=S)C(=O)Cl | -122 | loss of hydrogen cyanide |
| CC(=C=S)C(=O)Cl.CN=O | +91 |  |

# C=C(CCNO)SC(Cl)=C=O

| product | reaction energy (kJ/mol) | kind |
|---|---|---|
| O=C1C[C@@]2(CCNO)S[C@@]12Cl | -32 |  |
| C=C(CC[NH2+][O-])SC(Cl)=C=O | +70 | [1,2] hydrogen shift |
| C=C(CC=N)SC(Cl)=C=O.O | -101 | loss of water |